[1,5] hydrogen shift, calculated (gas phase, no zero-point energy; ±0.6 kcal/mol)

reaction energy, barrier in kcal/mol
[BH3-]C(C=[OH+])S(C)=O → [BH3-]C(C=O)[S+](C)O: -1, 3
C=C=C(CC)C(=S)C=O → C#C/C(CC)=C(\S)C=O: 0, 32
C/C=C(\C(=O)O)C(C)=S → C=CC(C(C)=S)=C(O)O: 7, 36
[BH3-][N+]#C/C=C/CCl → BN=C=CCCCl: -16, 45